Lowest calculated barriers found (gas phase, no zero-point energy; reactants and products apart; closed-shell steps only; machine-learned potential)

# C=CC1(CC)CCS1

| product | barrier (eV) | reaction energy (eV) | kind |
|---|---|---|---|
| C=C/C(=C/C)CCS | 1.86 ± 0.09 | -0.02 ± 0.02 |  |
| C=C=C(CC)CCS | 2.23 ± 0.09 | 0.58 ± 0.02 |  |
| CCC1=CCSCC1 | 2.27 ± 0.09 | -0.75 ± 0.02 | [1,3] shift of a group |
| C=C.C=CC(=S)CC | 2.56 ± 0.09 | 0.99 ± 0.03 | retro-[2+2] cycloaddition |
| C/C=C1\CCS1.C=C | 2.70 ± 0.02 | 1.08 ± 0.02 | loss of ethylene |
| C=CC(S)(C=C)CC | 2.83 ± 0.09 | 0.29 ± 0.02 |  |

---

# C=CC(CCN)C(=C)F

| product | barrier (eV) | reaction energy (eV) | kind |
|---|---|---|---|
| C=C(F)/C=C/C.C=CN | 2.41 ± 0.03 | 0.60 ± 0.03 |  |
| C=C[C@H]1CCN[C@@]1(C)F | 2.78 ± 0.03 | -1.00 ± 0.03 |  |
| C#C.C/C(F)=C/CCN | 3.08 ± 0.03 | 1.57 ± 0.03 | loss of acetylene |
| NCCC1=CCCC1F | 3.13 ± 0.03 | -0.84 ± 0.03 |  |
| C=C=C(C=C)CCN.F | 3.32 ± 0.03 | 0.95 ± 0.03 | loss of hydrogen fluoride |
| C#CF.C/C=C/CCN | 3.76 ± 0.03 | 2.40 ± 0.03 |  |
| C=CC(C)C(=C)F.C=N | 3.77 ± 0.09 | 0.94 ± 0.03 |  |

---

# BC(C)C#CCSCCC

| product | barrier (eV) | reaction energy (eV) | kind |
|---|---|---|---|
| CBCC#CCSCCC | 1.88 ± 0.03 | -0.46 ± 0.03 |  |

---

# C#CNOCN.C1NC2=[PH]3NC123

| product | barrier (eV) | reaction energy (eV) | kind |
|---|---|---|---|
| NCON=C=C[C@]12CN[C@H]1PN2 | 0.62 ± 0.04 | -3.10 ± 0.04 |  |

---

# C=C[C@]12NO[C@@]1(N)[C@H]2C

| product | barrier (eV) | reaction energy (eV) | kind |
|---|---|---|---|
| C=CC(=N)C(C)C(N)=O | 0.56 ± 0.03 | -3.78 ± 0.03 |  |

---

# CC(N=N)C1(Br)CC1

| product | barrier (eV) | reaction energy (eV) | kind |
|---|---|---|---|
| CC(=[N+]=[N-])C1(Br)CC1.[H][H] | 2.33 ± 0.02 | 1.23 ± 0.02 | loss of hydrogen |
| Br.CC(N=N)=C1CC1 | 2.87 ± 0.02 | 1.10 ± 0.02 | loss of hydrogen bromide |